Computed activation energies (gas phase, electronic energies; closed-shell steps only; machine-learned potential)

# CC(=O)NCNC(=O)CCN

| product | barrier (kcal/mol) | kind |
|---|---|---|
| C=NC(C)=O.N=C(O)CCN | 47.5 ± 0.8 |  |
| CC(=O)NCNC1(O)CCN1 | 63.7 ± 0.8 |  |
| CC(=O)NCN=C=O.CCN | 91.6 ± 0.8 |  |


# CC1=C(C)C(O)(S)CCN1

| product | barrier (kcal/mol) | kind |
|---|---|---|
| CC1=C(C)C(=O)CCN1.S | 30.4 ± 0.7 | loss of hydrogen sulfide |
| CC1=C(C)C(=S)CCN1.O | 36.9 ± 0.7 | loss of water |
| CC1=[NH+]CC[C@@](O)([S-])[C@@H]1C | 38.0 ± 0.7 | [1,3] hydrogen shift |
| CC1=[NH+]CC[C@@]([O-])(S)[C@H]1C | 51.1 ± 0.7 | [1,3] hydrogen shift |
| CC1=C(S)CCNC1(C)O | 52.8 ± 0.7 | [1,3] shift of a group |
| CC1=C(C)C(S)=CCN1.O | 59.0 ± 0.7 | loss of water |
| CCN/C(C)=C(/C)C(O)=S | 75.0 ± 0.7 |  |


# COC1CCN1C

| product | barrier (kcal/mol) | kind |
|---|---|---|
| C=NCCCOC | 62.1 ± 2.1 |  |
| C=NC(CC)OC | 67.0 ± 2.1 |  |
| C=COC.C=NC | 72.8 ± 0.5 | retro-[2+2] cycloaddition |
| C=[O+][CH-]CCNC | 75.0 ± 0.5 |  |


# NN1C(=O)CCCC1Br

| product | barrier (kcal/mol) | kind |
|---|---|---|
| [NH3+]N1C(=O)CCC[C-]1Br | 68.0 ± 0.6 | [1,3] hydrogen shift |
| NN1C(O)=CCCC1Br | 72.0 ± 0.7 | [1,3] hydrogen shift |
| O[C@@]12CCC[C@@H](Br)N1N2 | 73.1 ± 0.7 |  |
| NNC(Br)CCC=C=O | 83.5 ± 0.6 |  |
| N/N=C(\O)CC/C=C\Br | 86.5 ± 0.6 |  |
| N/N=C(\Br)CCCC=O | 86.7 ± 0.6 |  |
| N=NC(Br)CCC[C]O | 106.7 ± 0.6 |  |


# C/C=C(/C)S/C=N/N

| product | barrier (kcal/mol) | kind |
|---|---|---|
| C=C[C@@]1(C)S[C@H]1NN | 42.1 ± 0.6 |  |
| CC[C@@]1(C)S[C@H]1N=N | 49.5 ± 0.6 |  |
| C=CC(C)=S.C=NN | 51.5 ± 0.6 |  |
| C/C=C(/C)SC#N.N | 53.3 ± 0.6 | loss of ammonia |
| C=C=CC.NNC=S | 58.7 ± 0.6 |  |


# CNC(=O)CCl

| product | barrier (kcal/mol) | kind |
|---|---|---|
| C/N=C(/O)CCl | 49.8 ± 0.4 | [1,3] hydrogen shift |
| [CH2-]/[NH+]=C(\O)CCl | 59.6 ± 0.4 | [1,4] hydrogen shift |
| CN/C(O)=C\Cl | 63.5 ± 0.4 | [1,3] hydrogen shift |
| COC(=N)CCl | 74.7 ± 0.4 | [1,3] shift of a group |
| C[NH2+]/C([O-])=C\Cl | 78.8 ± 0.4 | [1,3] hydrogen shift |
| CCl.CN=C=O | 88.3 ± 0.4 | loss of chloromethane |